Easiest reactions found, calculated (gas phase, electronic energies; reactants and products apart; closed-shell steps only)

{"reactant": "Cn1ncc(=O)o1.N=C=CCC=O", "reactions_kj_mol": [{"product": "N=C(CCC=O)Cn1ncc(=O)o1", "barrier": 324, "reaction_energy": -139, "error": 4, "type": "addition"}]}

---

{"reactant": "C1N=NC2=NC12.C=C=C=NC=S", "reactions_kj_mol": [{"product": "[S-]/C=N\\C#CC[N+]1=C2N=NCC21", "barrier": 36, "reaction_energy": 9, "error": 9, "type": "addition"}, {"product": "C=C=C(/N=C/[S-])[N+]1=C2N=NCC21", "barrier": 76, "reaction_energy": -11, "error": 9, "type": "addition"}]}

---

{"reactant": "CC=C=C(CC)N(C)O", "reactions_kj_mol": [{"product": "C=NC(=C=CC)CC.O", "barrier": 225, "reaction_energy": -92, "error": 3, "type": "loss of water"}, {"product": "C=C.CCC#CN(C)O", "barrier": 258, "reaction_energy": 145, "error": 3, "type": "loss of ethylene"}]}

---

{"reactant": "C=C(C)BO.COC1OC1=O", "reactions_kj_mol": [{"product": "CO[C@H]1C[C@@](C)(BO)OC1=O", "barrier": 10, "reaction_energy": -223, "error": 3}, {"product": "C=C(BO)C[C@]1(O)O[C@H]1OC", "barrier": 166, "reaction_energy": -66, "error": 3, "type": "addition"}]}

---

{"reactant": "N#CSC1CCC1", "reactions_kj_mol": [{"product": "C1=CCC1.N=C=S", "barrier": 201, "reaction_energy": 100, "error": 2}, {"product": "C1=CCC1.N#CS", "barrier": 277, "reaction_energy": 135, "error": 2}]}

---

{"reactant": "C=CC/C(=C\\C)CCl", "reactions_kj_mol": [{"product": "C=C[C@]1(CCl)C[C@@H]1C", "barrier": 176, "reaction_energy": 24, "error": 2}, {"product": "CC1CCC/C1=C/Cl", "barrier": 273, "reaction_energy": -71, "error": 9}, {"product": "C/C=C(/CCl)C1CC1", "barrier": 294, "reaction_energy": 27, "error": 2}, {"product": "C#C.C=C(CC)CCl", "barrier": 306, "reaction_energy": 165, "error": 2, "type": "loss of acetylene"}]}

---

{"reactant": "CO[C@H](C)[C@@H](N)S", "reactions_kj_mol": [{"product": "CO[C@H](C)[C@@H]([NH3+])[S-]", "barrier": 133, "reaction_energy": 80, "error": 2, "type": "[1,3] hydrogen shift"}, {"product": "COC(C)C=N.S", "barrier": 194, "reaction_energy": 77, "error": 2, "type": "loss of hydrogen sulfide"}, {"product": "CO.C[C@H]1S[C@@H]1N", "barrier": 241, "reaction_energy": 56, "error": 2, "type": "loss of methanol"}, {"product": "C=CC(N)S.CO", "barrier": 303, "reaction_energy": 92, "error": 2, "type": "loss of methanol"}, {"product": "CS[C@H](N)[C@@H](C)O", "barrier": 319, "reaction_energy": -36, "error": 2}, {"product": "CCOC.NC=S", "barrier": 388, "reaction_energy": 41, "error": 2}]}

---

{"reactant": "COC(C)(O)C(=N)NC[SiH3]", "reactions_kj_mol": [{"product": "CC(=O)C(=N)NC[SiH3].CO", "barrier": 180, "reaction_energy": 42, "error": 3, "type": "loss of methanol"}, {"product": "C/C(O)=C(\\N)NC[SiH3].C=O", "barrier": 257, "reaction_energy": 133, "error": 3, "type": "loss of formaldehyde"}, {"product": "COC(C)=O.N=CNC[SiH3]", "barrier": 339, "reaction_energy": 3, "error": 3}, {"product": "C.COC(=O)C(=N)NC[SiH3]", "barrier": 347, "reaction_energy": -14, "error": 3, "type": "loss of methane"}]}

---

{"reactant": "C[C@H]1CS[C@H](C)[C@@H]1O", "reactions_kj_mol": [{"product": "C=C[C@H](O)[C@@H](C)CS", "barrier": 306, "reaction_energy": 86, "error": 2}, {"product": "CCSCC(C)C=O", "barrier": 365, "reaction_energy": 49, "error": 2}, {"product": "CCCSC(C)C=O", "barrier": 370, "reaction_energy": 47, "error": 2}]}

---

{"reactant": "C=C(C)C(=C)C.C=COCC#N", "reactions_kj_mol": [{"product": "C=COCC(=N)CC(=C)C(=C)C", "barrier": 142, "reaction_energy": -34, "error": 4, "type": "addition"}]}

---

{"reactant": "C=C=CCC(=N)N", "reactions_kj_mol": [{"product": "C#CC1CC1(N)N", "barrier": 210, "reaction_energy": 92, "error": 2}, {"product": "C=C=CC.N=C=N", "barrier": 426, "reaction_energy": 93, "error": 2}]}

---

{"reactant": "CC(C)C1=NOS1.FCC#CNS", "reactions_kj_mol": [{"product": "CC(C)C1(C(=C=NS)CF)NOS1", "barrier": 124, "reaction_energy": -79, "error": 4, "type": "addition"}]}